Calculated reactions, lowest barriers found (gas phase, electronic energies; relative to separate molecules; products apart, ions in contact; closed-shell steps only)

# NCC(=O)O/C(Cl)=C(/F)Br

| product | barrier (kcal/mol) | reaction energy (kcal/mol) | kind |
|---|---|---|---|
| NCC(=O)C(F)(Br)C(=O)Cl | 48 ± 1 | -10 ± 1 | [1,3] shift of a group |
| NCC1=[O+][C-](Cl)C(F)(Br)O1 | 52 ± 1 | 44 ± 1 | ring closure (ring of 5) |
| NC=C=O.O=C(Cl)C(F)Br | 54 ± 1 | 19 ± 1 |  |
| N/C=C(/O)O/C(Cl)=C(/F)Br | 77 ± 1 | 24 ± 1 | [1,3] hydrogen shift |

# COC(=S)Cc1ccc(C(F)(F)F)cc1

| product | barrier (kcal/mol) | reaction energy (kcal/mol) | kind |
|---|---|---|---|
| C=O.FC(F)(F)c1ccc(CC=S)cc1 | 80 ± 1 | 29 ± 1 | loss of formaldehyde |
| COC(=S)/C=C1/C=CC(C(F)(F)F)=CC1 | 91 ± 1 | 25 ± 1 | hydrogen shift |

# B.OCc1ccc(C(F)(F)F)cc1

| product | barrier (kcal/mol) | reaction energy (kcal/mol) | kind |
|---|---|---|---|
| BC1C=C(C(F)(F)F)CC=C1CO | 37 ± 1 | -2 ± 1 | addition |
| B[C@@]1(C(F)(F)F)C=C[C@H](CO)C=C1 | 38 ± 1 | -2 ± 1 | addition |

# CC1(N=N)CCCC1

| product | barrier (kcal/mol) | reaction energy (kcal/mol) | kind |
|---|---|---|---|
| CC1CCCC1.N#N | 54 ± 2 | -50 ± 1 | loss of nitrogen |
| C.[N-]=[N+]=C1CCCC1 | 71 ± 1 | 17 ± 1 | loss of methane |
| CCCCC(C)=[N+]=[N-] | 72 ± 1 | 12 ± 1 |  |

# C=COC.OCc1ccc(Cl)cc1

| product | barrier (kcal/mol) | reaction energy (kcal/mol) | kind |
|---|---|---|---|
| CO[C@H]1C[C@@H]2C=C(Cl)[C@H]1C=C2CO | 38 ± 1 | 1 ± 1 | [4+2] cycloaddition |
| CO[C@H]1C[C@@]2(Cl)C=C[C@]1(CO)C=C2 | 39 ± 1 | 0 ± 1 | [4+2] cycloaddition |
| CO/C=C/[C@@]1(Cl)C=C[C@H](CO)C=C1 | 61 ± 1 | 10 ± 1 | addition |
| C=C(OC)[C@@]1(CO)C=C[C@H](Cl)C=C1 | 66 ± 1 | 8 ± 1 | addition |
| C=COC[C@@]1(CO)C=C[C@H](Cl)C=C1 | 81 ± 1 | 9 ± 1 | addition |

# CC(F)C(=O)Br.CC1(Br)N=CS1

| product | barrier (kcal/mol) | reaction energy (kcal/mol) | kind |
|---|---|---|---|
| C/C(F)=C(/Br)O[C@H]1N[C@@](C)(Br)S1 | 35 ± 1 | 2 ± 1 | addition |

# CCC(C)C(=S)NO

| product | barrier (kcal/mol) | reaction energy (kcal/mol) | kind |
|---|---|---|---|
| CCC(C)/C(S)=N\O | 39 ± 1 | 7 ± 1 | [1,3] hydrogen shift |
| CC[C@H](C)[C@@H](S)N=O | 54 ± 1 | 24 ± 1 |  |
| CC/C(C)=C(/S)NO | 69 ± 1 | 21 ± 1 | [1,3] hydrogen shift |
| CCC1(C)S/C1=N\O.[H][H] | 80 ± 1 | 45 ± 1 | loss of hydrogen |
| CCC(C)C#[S+].[NH-]O | 87 ± 2 | 85 ± 2 | dissociation |

# BC.OCc1ccc(C(F)(F)F)cc1

| product | barrier (kcal/mol) | reaction energy (kcal/mol) | kind |
|---|---|---|---|
| CBC1(CO)C=CC(C(F)(F)F)=CC1 | 17 ± 1 | 0 ± 1 | addition |

# C=C(C#N)[Si-]=[SH+]

| product | barrier (kcal/mol) | reaction energy (kcal/mol) | kind |
|---|---|---|---|
| C=CC#N.[Si-]#[S+] | 33 ± 1 | -8 ± 1 |  |
| N#CC1=[Si-][SH+]C1 | 39 ± 1 | 20 ± 1 | ring closure (ring of 4) |

# CO.O.OCCO

| product | barrier (kcal/mol) | reaction energy (kcal/mol) | kind |
|---|---|---|---|
| C.O.O.O[C]CO | 93 ± 1 | 45 ± 1 | loss of methane |

# C[C@H]1C[C@H]1ON.S/C=C1/NP1

| product | barrier (kcal/mol) | reaction energy (kcal/mol) | kind |
|---|---|---|---|
| C[C@H]1C[C@H]1ON.SCC1=NP1 | 38 ± 1 | -9 ± 1 | hydrogen shift, carried by another molecule |

# C=P.COCO

| product | barrier (kcal/mol) | reaction energy (kcal/mol) | kind |
|---|---|---|---|
| COCOPC | 31 ± 1 | -35 ± 1 | addition |
| COCOCP | 40 ± 1 | -13 ± 1 | addition |
| COCCPO | 54 ± 1 | -38 ± 1 |  |
| COPCCO | 58 ± 1 | -37 ± 1 |  |
| CCPOCO | 59 ± 1 | -44 ± 1 |  |